Calculated reaction energies (electronic energies, gas phase; reactants and products apart; closed-shell steps only; from a machine-learned potential, ±0.6 kcal/mol)

reaction, reaction energy (kcal/mol)
C=CN(C)CC(C)C>>C/C=N\C.C=C(C)C,16.5
C=CN(C)CC(C)C>>C/C=[N+](\C)[CH-]C(C)C,30.8
C=CN(C)CC(C)C>>C=C.C=CC.C=NC,47.4
C=CN(C)CC(C)C>>CC1CCCN(C)C1,-17.1
C=CN(C)CC(=O)OC>>C/C=[N+](C)\C=C(/[O-])OC,13.9
C=CN(C)CC(=O)OC>>C=C(OC)OC/C=N/C,28.7
C=CN(C)CC(=O)OC>>CC/C=[N+](/C)CC(=O)[O-],4.4
C=CN(C)CC(=O)OC>>C=C(O)OC.C=CN=C,40.2
C=CN(C)CC(=O)OC>>C/N=C/COC.C=C=O,40.2
C=CN(C)CC(=O)OC>>C=C(O)OC.C=C=NC,45.1
CN(C)CN(C)/C=C/C1CO1>>CN(C)CN(C)/C=C/CC=O,-20.1
CN(C)CN(C)/C=C/C1CO1>>CC(=O)/C=C/N(C)CN(C)C,-35.0
CC(F)(CS)C(C)(C)ON>>C/C(=C\S)C(C)(C)ON.F,13.2
CC(F)(CS)C(C)(C)ON>>C=C(C)C(C)(F)CS.NO,17.4
CC(F)(CS)C(C)(C)ON>>C=S.CC(F)C(C)(C)ON,26.7
CC(F)(CS)C(C)(C)ON>>CCC(F)(S)C(C)(C)ON,1.8
CN(/C=C/CCl)CCO>>C=CC(Cl)N(C)CCO,2.6
CN(/C=C/CCl)CCO>>C=CN(C)/C=C/CCl.O,7.2
CN(/C=C/CCl)CCO>>C=O.CN(C)/C=C/CCl,20.5
CN(/C=C/CCl)CCO>>CN1C[C@H](O)[C@H]1CCCl,1.9
C=C(N)N=C=O.O=C(F)c1nccs1>>NC1=NC(=O)N2C=CSC2(C(=O)F)C1,-23.6
C=C(N)N=C=O.O=C(F)c1nccs1>>N=C(CC(O)(F)c1nccs1)N=C=O,-17.9
C=C(N)N=C=O.O=C(F)c1nccs1>>N[C@]1(N=C=O)C[C@H]2C=N[C@]1(C(=O)F)S2,-4.7
C=C(N)N=C=O.O=C(F)c1nccs1>>N[C@]1(N=C=O)C[C@]2(C(=O)F)N=C[C@H]1S2,-3.6
C=C(N)N=C=O.O=C(F)c1nccs1>>C=C(N)N1C(=O)[C@H]2C=N[C@]1(C(=O)F)S2,16.1
C=C(N)N=C=O.O=C(F)c1nccs1>>N/C(=C/C1(C(=O)F)N=CCS1)N=C=O,-1.5
CC1BO/C(=C\C[SiH3])NC1>>BO/C(=C\C[SiH3])N/C=C\C,26.3
CC1BO/C(=C\C[SiH3])NC1>>CC1=[BH-]O/C(=C\C[SiH3])[NH2+]C1,45.8
CC1BO/C(=C\C[SiH3])NC1>>CC1BOC(CC[SiH3])=NC1,-8.4
CC1BO/C(=C\C[SiH3])NC1>>CC(BO)CN=C=CC[SiH3],14.9
CC1BO/C(=C\C[SiH3])NC1>>C[C@H]1BO[C@H]([C@H]2C[SiH2]2)NC1,11.4
CC1BO/C(=C\C[SiH3])NC1>>CC1BO[SiH2]C/C=C/NC1,-30.3
CC1BO/C(=C\C[SiH3])NC1>>CC1=[BH-]OC(CC[SiH3])=[NH+]C1,19.3
CC1BO/C(=C\C[SiH3])NC1>>CC1[BH2-]OC(/C=C/[SiH3])=[NH+]C1,15.9
CC(=O)O/C=C/N(C)C>>CC(=O)C(C=O)N(C)C,6.2
CC(=O)O/C=C/N(C)C>>C#CN(C)C.CC(=O)O,30.3
CC(=O)O/C=C/N(C)C>>C=C1OCC(N(C)C)O1,12.2
CC(=O)O/C=C/N(C)C>>C=C=O.CN(C)CC=O,32.2
CC(=O)O/C=C/N(C)C>>C=C=O.CN(C)/C=C/O,39.5
CC(=O)O/C=C/N(C)C>>C=C(O)O/C=C/N(C)C,26.1
CC1C(N)=CC=CN1S>>C[C@H]1N=CC=C[C@]1(N)S,-6.5
CC1C(N)=CC=CN1S>>CC1C(=[NH2+])CC=CN1[S-],20.3
CC1C(N)=CC=CN1S>>C[C-]1C(N)=CCC=[N+]1S,30.0
CC1C(N)=CC=CN1S>>C\C=C(N)/C=C\C=N\S,12.6
CC1C(N)=CC=CN1S>>N[C@]12C=CCN(S)[C@H]1C2,21.4
CC1C(N)=CC=CN1S>>CC1C(=N)C=CCN1S,2.5
CC(=O)N/C=C\N(C)CC(C)C>>CC(C)CN(C)[C@H]1C=N[C@@H](C)O1,9.4
C=CC1=NC1CC(C)C>>CC=C=N/C=C\C(C)C,-8.4
C=CC1=NC1CC(C)C>>C=C/C=N/C=C.C=CC,7.7
C=CC1=NC1CC(C)C>>C/C=C1N=C/1CC(C)C,6.8
C=CC1=NC1CC(C)C>>C=C=C1NC1CC(C)C,20.1
C=CC1=NC1CC(C)C>>CC(C)CC/C=C1C=N\1,17.4
C=CC1=NC1CC(C)C>>C=C=C1C=N1.CC(C)C,53.1
S=C1NC(Cl)C12CC2>>Cl.S=C1N=CC12CC2,32.5
S=C1NC(Cl)C12CC2>>SC1=NC(Cl)C12CC2,14.2
S=C1NC(Cl)C12CC2>>N=CC1(C(=S)Cl)CC1,4.0